Computed reactions and their energies (electronic energies, gas phase; reactants and products apart; closed-shell steps only; ±0.6 kcal/mol)

# C#CCOC=N.NOCSCF

| product | reaction energy (kcal/mol) |
|---|---|
| C#CCOC(N)NOCSCF | -10.0 |
| C#CCO.N=CNOCSCF | 2.7 |
| CSCF.N=COC=C=CON | 1.1 |

* * *

# Br[C@H]1OC[C@@H]2N=C[C@H]1O2

| product | reaction energy (kcal/mol) |
|---|---|
| O=C[C@@H]1N=CCO[C@@H]1Br | 4.2 |
| [C-]#[N+][C@H]1CO[C@H](Br)CO1 | 15.9 |
| Br[C@H]1OC[C@@H]2N[C][C@H]1O2 | 32.7 |

* * *

# COCSC(F)Br

| product | reaction energy (kcal/mol) |
|---|---|
| COCBr.FC=S | 14.0 |
| C=O.CSC(F)Br | 9.0 |
| C=S.COC(F)Br | 19.1 |